Isomers, calculated energies in kJ/mol (gas phase, no zero-point energy; best shapes found; machine-learned potential, ±2 kJ/mol)

NCSC(=S)PN  0
NCS/C(S)=P\N  23
NC[SH+]/C([S-])=P/N  117

---

CN1CP2CC2(C)C1  0
CC1=CPCN(C)C1  16
CC1C=PCN(C)C1  20
CC1=C[P-]C[NH+](C)C1  144